Calculated relative energies of isomers, eV (gas phase, no zero-point energy; best shapes found; ±0.02 eV)

N/C=C(Cl)/C(S)=C/Cl  0.00
N/C=C\C(=S)C(Cl)Cl  0.03
N=C/C=C(\S)C(Cl)Cl  0.27
N=C/C=C(/S)C(Cl)Cl  0.31
NC=C=C(S)C(Cl)Cl  0.98
[NH3+]C=C=C([S-])C(Cl)Cl  2.21

C=CC(N)/C(C)=C/NC  0.00
C=C[C@@]1(N)[C@H](C)[C@@H]1NC  0.37
C=C[C@@H]1N[C@]1(C)CNC  0.50